[1,4] hydrogen shift, calculated reaction energy (electronic energies, gas phase; closed-shell steps only)

reaction energy in kJ/mol
C=C(N)NO → C/C(N)=[NH+]\[O-]: -3 ± 2
CC/C(=C1\CN1C)C(C)Cl → [CH2-][N+]1=C([C@@H](CC)[C@H](C)Cl)C1: 141 ± 3
CO/C(=C(/O)SC)C(C)(C)P → C=[O+][C-](C(O)SC)C(C)(C)P: 188 ± 3
SC1=C2C=C[C]N2S1 → [S-]C1=C2CC=C=[N+]2S1: 35 ± 2
OCNN1C=CCC1 → OC/N=[N+]1/[CH-]CCC1: 57 ± 2
C=C=COC(CC)C(=C)O → C=C/C=[O+]\[C-](CC)C(=C)O: 103 ± 9
C=C([SiH3])C1=NCC(CC)S1 → C=C([SiH2-])C1=[NH+]CC(CC)S1: 197 ± 3
C=C1P/C(=C/[SiH3])CP1C[SiH3] → CC1=P(C[SiH3])=C/C(=C\[SiH3])P1: 133 ± 16
C/C=C(/N)C(=O)S → CCC(=[NH2+])C(=O)[S-]: 19 ± 2
NC(N)=C(N)C=O → [NH-]/C(=C\O)C(N)=[NH2+]: 168 ± 2
C=C(C=O)C(C)C=S → C=C(C#[O+])C(C)C[S-]: 195 ± 9
O=C(CCBr)C(=S)Cl → [O-]/C(=C\CBr)C(=[SH+])Cl: 156 ± 9